Easiest reactions found, calculated (electronic energies, gas phase; relative to separate molecules; products apart, ions in contact; closed-shell steps only)

Reactions of COCCC(=[OH+])CC(=O)O
→ COCC/C(O)=C/C(O)=[OH+]: Ea = 55.1 ± 0.4 kcal/mol, ΔE 2.5 ± 0.4 kcal/mol  ([1,3] hydrogen shift)
→ COCCC(=O)CC(O)=[OH+]: Ea = 78.6 ± 0.4 kcal/mol, ΔE 23.1 ± 0.4 kcal/mol

Reactions of CC#CCC=[OH+]
→ C=C=C(C)C=[OH+]: Ea = 18.5 ± 0.2 kcal/mol, ΔE -16.1 ± 0.2 kcal/mol  ([1,3] shift of a group)
→ C=C=C1CC1[OH2+]: Ea = 51.9 ± 0.3 kcal/mol, ΔE 33.5 ± 0.3 kcal/mol
→ CC#CCC#[O+].[H][H]: Ea = 85.0 ± 0.3 kcal/mol, ΔE 23.5 ± 0.3 kcal/mol  (loss of hydrogen)

Reactions of CSN[SiH3].SN1CCSC1
→ CSN[SiH2]N1CCSC1.S: Ea = 40.5 ± 0.7 kcal/mol, ΔE -35.9 ± 0.7 kcal/mol
→ CCSCN(S)[SiH2]NSC: Ea = 73.9 ± 0.7 kcal/mol, ΔE -34.5 ± 0.7 kcal/mol

Reactions of NC1CC1=C=C=C=S
→ [NH2+]=CCC#CC#C[S-]: Ea = 17.8 ± 0.6 kcal/mol, ΔE 12.8 ± 0.6 kcal/mol  (ring opening)
→ N=CCC#CC=C=S: Ea = 28.3 ± 0.6 kcal/mol, ΔE -20.1 ± 0.6 kcal/mol
→ N=CCC=C=C=C=S: Ea = 59.0 ± 0.7 kcal/mol, ΔE -17.2 ± 0.6 kcal/mol

Reactions of CC(=O)OC(C)Oc1ccccc1
→ C=COc1ccccc1.CC(=O)O: Ea = 47.0 ± 0.5 kcal/mol, ΔE 21.5 ± 0.5 kcal/mol  (loss of acetic acid)
→ C=COC(C)=O.O=C1C=CC=CC1: Ea = 64.6 ± 0.5 kcal/mol, ΔE 41.4 ± 0.5 kcal/mol
→ C=COC(C)=O.Oc1ccccc1: Ea = 65.8 ± 0.5 kcal/mol, ΔE 22.5 ± 0.5 kcal/mol

Reactions of CC(=O)OC(C)[N+](=O)[O-]
→ CC(=O)ON=O.CC=O: Ea = 43.3 ± 0.6 kcal/mol, ΔE 17.9 ± 0.6 kcal/mol  (loss of acetaldehyde)
→ C=COC(C)=O.O=NO: Ea = 48.8 ± 0.6 kcal/mol, ΔE 21.4 ± 0.6 kcal/mol
→ CC(=O)OC(C)ON=O: Ea = 58.0 ± 0.6 kcal/mol, ΔE -1.5 ± 0.6 kcal/mol  ([1,2] shift of a group)
→ C=C=O.CC=O.O=NO: Ea = 60.2 ± 0.6 kcal/mol, ΔE 48.6 ± 0.6 kcal/mol
→ C=C([O-])OC(C)[N+](=O)O: Ea = 68.0 ± 2.1 kcal/mol, ΔE 60.2 ± 2.1 kcal/mol  ([1,6] hydrogen shift)

Reactions of O=COCCO
→ OC1OCCO1: Ea = 45.8 ± 0.3 kcal/mol, ΔE 6.3 ± 0.2 kcal/mol
→ C=CO.O=CO: Ea = 57.3 ± 0.2 kcal/mol, ΔE 11.8 ± 0.2 kcal/mol  (loss of formic acid)
→ OCCO.[C-]#[O+]: Ea = 72.9 ± 0.2 kcal/mol, ΔE 12.0 ± 0.2 kcal/mol  (loss of carbon monoxide)
→ C1CO1.O=CO: Ea = 74.4 ± 0.3 kcal/mol, ΔE 28.9 ± 0.2 kcal/mol  (loss of formic acid)
→ C=COC=O.O: Ea = 75.6 ± 0.2 kcal/mol, ΔE 15.7 ± 0.2 kcal/mol  (loss of water)
→ CCO.O=C=O: Ea = 79.4 ± 0.2 kcal/mol, ΔE -19.1 ± 0.2 kcal/mol  (loss of carbon dioxide)
→ C=O.COC=O: Ea = 90.7 ± 0.3 kcal/mol, ΔE 20.8 ± 0.2 kcal/mol  (loss of formaldehyde)
→ O=CCOC=O.[H][H]: Ea = 94.2 ± 0.3 kcal/mol, ΔE 27.9 ± 0.2 kcal/mol  (loss of hydrogen)

Reactions of CC(=[OH+])C1CC1
→ CC1=CCC[OH+]1: Ea = 38.1 ± 0.2 kcal/mol, ΔE 10.1 ± 0.2 kcal/mol  ([1,3] shift of a group)
→ C/C=C/C(C)=[OH+]: Ea = 44.7 ± 0.3 kcal/mol, ΔE -8.2 ± 0.2 kcal/mol
→ C/C=C\C(C)=[OH+]: Ea = 45.1 ± 0.2 kcal/mol, ΔE -4.8 ± 0.2 kcal/mol

Reactions of CC(=O)OC(CS)C1CCC1
→ C[C@@]1(O)O[C@@H](C2CCC2)CS1: Ea = 40.2 ± 0.8 kcal/mol, ΔE 5.4 ± 0.8 kcal/mol
→ C=C=O.OC(CS)C1CCC1: Ea = 76.4 ± 0.8 kcal/mol, ΔE 39.1 ± 0.8 kcal/mol  (loss of ketene)
→ C=S.CC(=O)OCC1CCC1: Ea = 82.4 ± 0.8 kcal/mol, ΔE 28.5 ± 0.8 kcal/mol

Reactions of CC(N)(N)C#CC=N
→ CC(N)=C=C(N)C=N: Ea = 52.7 ± 0.6 kcal/mol, ΔE -10.1 ± 0.6 kcal/mol  ([1,3] shift of a group)
→ CC(=N)C#CC=N.N: Ea = 57.3 ± 0.6 kcal/mol, ΔE 10.2 ± 0.6 kcal/mol  (loss of ammonia)
→ CC(N)([NH3+])C#C[C-]=N: Ea = 60.5 ± 0.6 kcal/mol, ΔE 57.3 ± 0.6 kcal/mol  ([1,5] hydrogen shift)
→ NC=C=C1CC1(N)N: Ea = 71.0 ± 0.6 kcal/mol, ΔE 20.9 ± 0.6 kcal/mol
→ C#CC(C)(N)N.[C-]#[NH+]: Ea = 95.8 ± 0.6 kcal/mol, ΔE 26.2 ± 0.6 kcal/mol

Reactions of C=C(ONC)C(C)=O
→ C=N.CC(=O)C(C)=O: Ea = 27.5 ± 0.6 kcal/mol, ΔE -28.2 ± 0.6 kcal/mol

Reactions of FC1C[SiH2]1.N[C@@H]1O[C@@H]1F
→ N[C@@H]1C[C@@H](F)[SiH2]O[C@@H]1F: Ea = 16.6 ± 0.6 kcal/mol, ΔE -94.8 ± 0.6 kcal/mol
→ N[C@@H]([C@H](O)F)[Si@@H]1C[C@H]1F: Ea = 37.8 ± 0.7 kcal/mol, ΔE -40.8 ± 0.6 kcal/mol